Calculated reaction energies (gas phase, no zero-point energy; ±0.03 eV)

reactant: N#CN1C[C@@:1]2([OH:2])C[C@@:3]12N=[C:4]=O
product: N#CN1C[C:1](=[O:2])C/[C:3]1=N\[CH:4]=O
bonds: broken C1–C3, O2–H5; formed C4–H5
reaction energy: -1.67 eV

reactant: O=[C:4]=N[C@@:3]12C[C@]1(O)C[N:2]2C#[N:1]
product: O=[C:4]1/N=[C:3]2\CC2(O)C[N:2]=C=[N:1]1
bonds: broken N2–C3; formed N1–C4
reaction energy: 0.42 eV

reactant: O=C=N[C@@:4]12[C@@](O)(C[N:2]1C#[N:1])[CH2:3]2
product: O=C=N[C:4]1=[CH:3]C1(O)C[N:2]=C=[NH:1]
bonds: broken N2–C4, C3–H5; formed N1–H5
reaction energy: 0.50 eV

reactant: N#CN1C[C@@]2([OH:1])C[C@@]12N=[C:2]=[O:3]
product: N#CN1C[C@@]23C[C@@]12N=[C:2]([OH:3])[O:1]3
bonds: broken O1–H4; formed O1–C2, O3–H4
reaction energy: 0.84 eV

reactant: N#CN1C[C@:1]2([OH:2])[C@@]1(N=C=O)[CH2:3]2
product: N#CN1C[C:1](=[O:2])C1(N=C=O)[CH3:3]
bonds: broken C1–C3, O2–H4; formed C3–H4
reaction energy: -1.13 eV

reactant: N#CN1[C@]2(N=C=O)C[C@:2]2([OH:3])[CH2:1]1
product: N#CN(C1(N=C=O)C[C:2]1=[O:3])[CH3:1]
bonds: broken C1–C2, O3–H4; formed C1–H4
reaction energy: 0.07 eV